Addition, calculated barrier and reaction energy (electronic energies, gas phase; relative to separate molecules; closed-shell steps only; from a machine-learned potential)

barrier, reaction energy in kJ/mol
BO.C=CC1C=CCC1>>C[C@@H](BO)[C@H]1C=CCC1  60 ± 3  -139 ± 3
Br.C#CC1C=CCC1>>C#C[C@@H]1CC[C@@H](Br)C1  123 ± 2  -88 ± 2
Br.ClC1C=CCC1>>Cl[C@@H]1CC[C@@H](Br)C1  126 ± 2  -81 ± 2
CC(=O)OC1C=CCC1.O=CO>>CC(=O)O[C@@H]1CC[C@H](OC=O)C1  136 ± 2  -65 ± 2
C=CC=C.[SiH3]C1C=CCC1>>C=C[C@@H](C)[C@@H]1C=C([SiH3])CC1  144 ± 3  -101 ± 3
NC(=O)C1C=CCC1.NO>>NO[C@@](N)(O)[C@@H]1C=CCC1  149 ± 3  -5 ± 3
[SiH3]C1C=CCC1.c1ccoc1>>C1=C[C@@H]([SiH2][C@H]2C=CCO2)CC1  160 ± 3  -27 ± 3
CO.OCC1C=CCC1>>CO[C@@H]1CCC[C@@H]1CO  221 ± 2  -68 ± 2
N.OC1C=CCC1>>N[C@@H]1CCC[C@H]1O  250 ± 2  -64 ± 2
BrC1C=CCC1.c1ccoc1>>Br[C@@H]1CC[C@H](c2ccco2)C1  374 ± 3  -104 ± 3